Calculated reaction energies (gas phase, no zero-point energy; relative to the pair in contact; products in contact; ±0.02 eV)

**CCC1=CC1.[CH2-]C#N**
1. CCC1(CC#N)[CH-]C1; energy change -0.76 eV  (addition)
2. CC#N.CCC1=[C-]C1; energy change +0.20 eV  (hydrogen transfer between molecules)
3. [CH2-]/C(=C/CC#N)CC; energy change -1.74 eV
4. CC/[C-]=C/CCC#N; energy change -1.20 eV
5. [CH2-]/C=C(\CC)CC#N; energy change -1.85 eV
6. C=C/[C-]=C\C.CC#N; energy change -0.66 eV